Computed reactions and their energies (gas phase, electronic energies; reactants and products apart; closed-shell steps only; ±0.7 kcal/mol)

reaction, reaction energy (kcal/mol)
NOC(N)(Cl)C=C=O>>NOC(=O)/C=C(\N)Cl,-26.9
NOC(N)(Cl)C=C=O>>NC1(Cl)C=C(O)NO1,-9.1
NOC(N)(Cl)C=C=O>>NO/C(Cl)=C\C(N)=O,-14.4
NOC(N)(Cl)C=C=O>>NC1(Cl)CC(=O)NO1,-28.1
C1=CCC=C1.CCC=[N+]=[N-]>>CC[C@@H]1N=N[C@@H]2C=CC[C@H]12,-35.9
C1=CCC=C1.CCC=[N+]=[N-]>>CC[C@@H]1N=N[C@H]2CC=C[C@@H]12,-38.3
C1=CCC=C1.CCC=[N+]=[N-]>>CC[C@@H]1N=N[C@@H]2CC=C[C@H]12,-38.0
C1=CCC=C1.CCC=[N+]=[N-]>>CC/C=N/NC1C=CC=C1,-16.7
C=CC(=C)C.[N-]=[N+]=CC1CO1>>C=C(C)[C@@H]1C[C@@H]([C@@H]2CO2)N=N1,-35.2
C=CC(=C)C.[N-]=[N+]=CC1CO1>>C=C[C@@]1(C)C[C@@H]([C@@H]2CO2)N=N1,-33.4
C=CC(=C)C.[N-]=[N+]=CC1CO1>>C=C(C)[C@@H]1C[C@@H]([C@H]2CO2)N=N1,-34.1
C=CC(=C)C.[N-]=[N+]=CC1CO1>>C=C(C)[C@@H]1CN1/N=C\[C@H]1CO1,-5.3
C=CC(=C)C.[N-]=[N+]=CC1CO1>>C=CC(=C)CN/N=C/C1CO1,-17.1
COOC(C)(OO)OCl>>COOC(Cl)(OC)OO,-30.0
COOC(C)(OO)OCl>>CC(OO)(OCl)OCO,-60.8
C=C[SiH2]C1(C)CS1>>C=C[SiH2]SC(=C)C,-11.1
C=C[SiH2]C1(C)CS1>>C=C[SiH2]/C(C)=C\S,4.1
C=C[SiH2]C1(C)CS1>>C=C[SiH2]/C(C)=C/S,2.1
C=C[SiH2]C1(C)CS1>>C=C[SiH2]C(=C)CS,6.0
C=C[SiH2]C1(C)CS1>>C=C[Si@@H]1SC[C@@H]1C,-22.9
C/C(F)=N/N.O=c1ncoo1>>C/C(F)=N/NC1(O)N=COO1,-0.6
C/C(F)=N/N.O=c1ncoo1>>CC(F)(N=N)N1COOC1=O,2.2
C[C@@]1(N)C[C@@H]2OC1=C(N)C2=O>>C[C@@]1(N)C[C@@H]2O[C][C@@]1(N)C2=O,9.5
C[C@@]1(N)C[C@@H]2OC1=C(N)C2=O>>C=C1CC2OC1=C(N)C2=O.N,19.8
C[C@@]1(N)C[C@@H]2OC1=C(N)C2=O>>C.N=C1C(=O)C2CC(N)=C1O2,22.6
C[C@@H]1[NH2+][BH2-][C@H]1F.N=C1N=CCP1>>CC1N[BH-]([N+]2=C(N)PCC2)C1F,-47.8
C[C@@H]1[NH2+][BH2-][C@H]1F.N=C1N=CCP1>>CC1C(F)[BH2-][NH+]1C1CPC(=N)N1,-23.4